Lowest calculated barriers found (gas phase, no zero-point energy; products apart)

reaction, barrier, reaction energy (kJ/mol)
C=CC(=C)C(C)(Cl)C(C)C>>CC(C)C(C)(Cl)C1=CCC1  176 ± 3  17 ± 3
C=CC(=C)C(C)(Cl)C(C)C>>C=CC(=C)C(=C)C(C)C.Cl  198 ± 3  66 ± 3
C=CC(=C)C(C)(Cl)C(C)C>>C=CC(=C)C(C)=C(C)C.Cl  203 ± 3  57 ± 3
C=CC(=C)C(C)(Cl)C(C)C>>C=C/C(C)=C(\C)Cl.C=CC  259 ± 3  83 ± 3
C=CC(=C)C(C)(Cl)C(C)C>>C=C[C@]1(C)C[C@H](C)[C@]1(C)Cl  277 ± 9  1 ± 3
C=CC(=C)C(C)(Cl)C(C)C>>C/C=C1\CC[C@H](C)[C@]1(C)Cl  308 ± 9  -90 ± 3
C=CC(=C)C(C)(Cl)C(C)C>>C=C1CCC(C)(C)C1(C)Cl  409 ± 3  -84 ± 3
CC(=O)C1=CCC1C=O>>C=C/C(=C/C=O)C(C)=O  142 ± 2  -27 ± 2
CC(=O)C1=CCC1C=O>>CC(=O)C1=CCC1.[C-]#[O+]  198 ± 2  4 ± 2
CC(=O)C1=CCC1C=O>>CC(=O)[C@]12C=C[C@H]1[C@H]2O  221 ± 2  115 ± 2
CC(=O)C1=CCC1C=O>>CC1=C2[C@H]3C[C@@H]2[C@@H](O1)O3  243 ± 2  227 ± 2
CC(=O)C1=CCC1C=O>>CC(=O)[C@@H]1[C@H]2C[C@H]21.[C-]#[O+]  285 ± 2  78 ± 2
CCCC(Br)c1ccco1>>CCC/C=C1/C=CC(Br)O1  178 ± 3  47 ± 3
CCCC(Br)c1ccco1>>C[C@H]1C[C@@H](Br)[C@]12C=CCO2  329 ± 3  90 ± 3
CCCC(Br)c1ccco1>>CCC/C(Br)=C/C=C\C=O  339 ± 3  66 ± 3
CCCC(Br)c1ccco1>>CCCC(Br)C=C=CC=O  380 ± 3  124 ± 3
CCCC(Br)c1ccco1>>Br[C@H]1CCC[C@H]2C=C[C@H]1O2  384 ± 3  250 ± 3
CCCC(Br)c1ccco1>>C[C@H]1C[C@@H](Br)C2=CC[C@H]1O2  539 ± 3  130 ± 3
C=C=NS/C(C)=C/C(C)N>>CC(=S)[C@H](CC#N)[C@@H](C)N  51 ± 3  -159 ± 3
C=C=NS/C(C)=C/C(C)N>>C=C=NSC(=C)/C=C\C.N  228 ± 3  67 ± 3
C=C=NS/C(C)=C/C(C)N>>C=C=NS/C(C)=[C-]/C(C)[NH3+]  281 ± 3  274 ± 3
C=C=NS/C(C)=C/C(C)N>>C=C=NS/C(C)=C/C=C.N  304 ± 3  52 ± 3
C#C[C@H](C=C)C[C@@H](C=C)C(N)=O>>C#C[C@H](C=C)C[C@@H](C=C)C(=N)O  209 ± 4  62 ± 4
C#C[C@H](C=C)C[C@@H](C=C)C(N)=O>>C=C=CC=C.C=CC(=C)C(N)=O  216 ± 4  70 ± 4
C#C[C@H](C=C)C[C@@H](C=C)C(N)=O>>C#C[C@@H]1CCNC(=O)[C@H](C=C)C1  330 ± 4  -52 ± 4
O=C1C[C@H]2OC(=S)[C@@H]12>>C=COC(=S)C=C=O  117 ± 3  -23 ± 2
O=C1C[C@H]2OC(=S)[C@@H]12>>O=C1C=CC1.O=C=S  165 ± 2  -77 ± 2
O=C1C[C@H]2OC(=S)[C@@H]12>>O=C1CC2C=C(O2)S1  233 ± 2  130 ± 2